Easiest reactions found, calculated (electronic energies, gas phase; relative to separate molecules; machine-learned potential, ±0.6 kcal/mol)

{"reactant": "O/C=C/S.c1ccoc1", "reactions_kcal_mol": [{"product": "O[C@H](C=S)[C@H]1C=COC1", "reaction_energy": -8.0, "barrier": 28.7, "type": "addition"}, {"product": "O[C@H](C=S)[C@H]1CC=CO1", "reaction_energy": -10.2, "barrier": 31.3, "type": "addition"}, {"product": "O=C[C@H](S)[C@H]1CC=CO1", "reaction_energy": -15.6, "barrier": 32.3, "type": "addition"}]}